Isomers, calculated energies in kJ/mol (gas phase, no zero-point energy; best shapes found)

isomer,energy
O=C=C1C=CN=N1,0
C#C/C(=C\[O-])[N+]#N,136 ± 9
N#[N+]C=C=C=C[O-],154 ± 9
O=CC1=NN=C=C1,282 ± 9
O=CC1=C=CN=N1,330 ± 9
O=Cc1c#c[nH]n1,364 ± 9

isomer,energy
CS/C(F)=C/C=O,0
CSC1(F)CC1=O,108 ± 2
CSC1(F)C=C1O,156 ± 2